Lowest calculated barriers found (gas phase, no zero-point energy; products apart; closed-shell steps only)

reactant: C=C(NC)C(=O)NC=N
product: C#N.C=C(NC)C(=N)O
barrier: 39.1 ± 0.7 kcal/mol
reaction energy: +23.1 ± 0.6 kcal/mol

reactant: C=C(NC)C(=O)NC=N
product: C/[NH+]=C(C)\C([O-])=N\C=N
barrier: 44.2 ± 0.6 kcal/mol
reaction energy: +24.1 ± 0.6 kcal/mol

reactant: C=C(NC)C(=O)NC=N
product: C=C(NC)/C(O)=N\C=N
barrier: 50.1 ± 0.6 kcal/mol
reaction energy: +15.9 ± 0.7 kcal/mol

reactant: C=C(NC)C(=O)NC=N
product: C/N=C1\CC(N)NC1=O
barrier: 52.1 ± 0.6 kcal/mol
reaction energy: -6.4 ± 0.6 kcal/mol

reactant: C=C(NC)C(=O)NC=N
product: C/N=C(/C)C(=O)NC=N
barrier: 70.4 ± 0.6 kcal/mol
reaction energy: +3.3 ± 0.6 kcal/mol

reactant: C=C(NC)C(=O)NC=N
product: C=C=C(O)NC=N.C=N
barrier: 92.6 ± 0.6 kcal/mol
reaction energy: +64.3 ± 0.7 kcal/mol

reactant: C=C(NC)C(=O)NC=N
product: C=C=NC.N=CNC=O
barrier: 112.7 ± 0.6 kcal/mol
reaction energy: +33.0 ± 0.6 kcal/mol

reactant: OB(O)c1cccc(Cc2ccccc2)c1
product: OB(O)C1=CCC=C2Cc3ccccc3C21
barrier: 87.3 ± 1.2 kcal/mol
reaction energy: +15.8 ± 1.1 kcal/mol

reactant: C/C(OC(C)N)=C1/OCCS1
product: CC(=O)C1OCCS1.CC=N
barrier: 37.5 ± 0.8 kcal/mol
reaction energy: +6.0 ± 0.8 kcal/mol

reactant: C/C(OC(C)N)=C1/OCCS1
product: C.C/C(OC=N)=C1/OCCS1
barrier: 92.0 ± 0.8 kcal/mol
reaction energy: +12.9 ± 0.8 kcal/mol

reactant: CC1=CC2CC=C2C1
product: C=CC1=CC=C(C)C1
barrier: 24.0 ± 0.3 kcal/mol
reaction energy: -27.5 ± 0.3 kcal/mol